Computed reactions and their energies (gas phase, no zero-point energy; products apart; from a machine-learned potential, ±0.7 kcal/mol)

{
 "reactant": "CC1NCOC=C1C(=O)S",
 "reactions_kcal_mol": [
  {
   "product": "CC1NCOC=C1C(O)=S",
   "reaction_energy": -0.4,
   "type": "[1,3] hydrogen shift"
  },
  {
   "product": "CC1C=COCN1.O=C=S",
   "reaction_energy": -1.5
  },
  {
   "product": "C=N[C@@H](C)[C@@H](C=O)C(=O)S",
   "reaction_energy": 11.9
  },
  {
   "product": "C[C@@H]1N[C@@H]2O[C@@H]2/C1=C(/O)S",
   "reaction_energy": 27.3
  }
 ]
}